Ring opening, calculated reaction energy (electronic energies, gas phase)

(reaction energy; kJ/mol)
C1=C2OC2SN1 | [O-]c1c[nH+]sc1 | -256 ± 2
CCCC1=C(SC=S)SC1 | C=C(CCC)C(=S)SC=S | -10 ± 3
C[C@@H]1C[C@H]1[CH+][C@H]1CO1 | C=[O+]/C=C\[C@@H]1C[C@H]1C | 7 ± 1
NOC1C=CC1 | C=C/C=C/ON | -53 ± 2
C=NC1=CC1C | C=N[C]/C=C\C | -28 ± 2
CC#CC1=CC(Br)(Br)OC=N1 | CC#C/C(C=C(Br)Br)=N/C=O | 46 ± 3
S/C=C\C1=CNOC1 | N=C/C(=C/C=[SH+])C[O-] | 129 ± 9
O=C=CC1NN1 | [NH-]/[NH+]=C/C=C=O | 26 ± 2
C[C@@H]1CC(=C=S)[C@H]1O | CC(C=[OH+])CC#C[S-] | 194 ± 9
SCC1=CCCN1 | C=C[C-](CS)[NH+]=C | 171 ± 2